[R]C1=CC1 with hydrogen chloride (addition): calculated barriers for 20 substituents R (gas phase, electronic energies; relative to separate molecules; lowest routes found)

R = trifluoromethyl: Cl.FC(F)(F)C1=CC1 → FC(F)(F)C1(Cl)CC1

R,barrier / kJ/mol,reaction energy / kJ/mol
fluoromethyl,137 ± 2,-182 ± 2
vinyl,117 ± 2,-161 ± 2
4-aminophenyl,66 ± 4,-157 ± 3
4-(trifluoromethyl)phenyl,116 ± 4,-158 ± 4
4-cyanophenyl,119 ± 4,-157 ± 4
difluoromethyl,157 ± 2,-189 ± 2
trifluoromethyl,172 ± 2,-187 ± 2
hydroxy,75 ± 1,-179 ± 1
silyl,138 ± 2,-158 ± 1
trimethylsilyl,122 ± 2,-161 ± 2
chloromethyl,138 ± 2,-180 ± 2
methoxy,59 ± 2,-179 ± 2
amino,16 ± 1,-174 ± 1
dimethylamino,-9 ± 2,-179 ± 2
benzyl,119 ± 3,-177 ± 3
methylthio,51 ± 2,-163 ± 2
acetyl,145 ± 2,-186 ± 2
2-thienyl,86 ± 3,-155 ± 3
hydroxymethyl,139 ± 2,-185 ± 2
propynyl,120 ± 2,-159 ± 2